Easiest reactions found, calculated (gas phase, electronic energies; reactants and products apart; closed-shell steps only; machine-learned potential)

From C/N=C/CC#N.FC(S)C(=S)Cl
* CNC(CC#N)S/C(Cl)=C(/F)S, barrier 86 ± 4 kJ/mol, ΔE = -57 ± 4 kJ/mol
* CN[C@H](CC#N)S[C@H](F)C(=S)Cl, barrier 91 ± 4 kJ/mol, ΔE = -69 ± 4 kJ/mol
* C=N[C@H](CC#N)S[C@H](Cl)[C@H](F)S, barrier 101 ± 4 kJ/mol, ΔE = -74 ± 4 kJ/mol
* C/N=C/C=C=NS[C@H](Cl)[C@@H](F)S, barrier 162 ± 4 kJ/mol, ΔE = +51 ± 4 kJ/mol
* C/N=C/CC#N.F.S=CC(=S)Cl, barrier 182 ± 4 kJ/mol, ΔE = +40 ± 4 kJ/mol
From N#C[C@]12C[C@H]1C2=O
* C=C(C#N)C=C=O, barrier 162 ± 2 kJ/mol, ΔE = -113 ± 2 kJ/mol
* C=CC(=C=O)C#N, barrier 173 ± 2 kJ/mol, ΔE = -107 ± 2 kJ/mol
* N#CC1CC1=C=O, barrier 311 ± 2 kJ/mol, ΔE = -27 ± 2 kJ/mol
* N=C=C1C=CC1=O, barrier 386 ± 3 kJ/mol, ΔE = +11 ± 2 kJ/mol
* N=C=C1CC1=C=O, barrier 396 ± 2 kJ/mol, ΔE = +121 ± 2 kJ/mol
From C=C1C(=O)SC[C@H](C)[C@@H]1C
* CC(=C=O)[C@@H](C)[C@@H](C)C=S, barrier 255 ± 3 kJ/mol, ΔE = +119 ± 3 kJ/mol
* C=C(C=O)[C@@H](C)[C@@H](C)C=S, barrier 294 ± 3 kJ/mol, ΔE = +107 ± 3 kJ/mol
* C=C(C)C(C)C(=C)C(O)=S, barrier 321 ± 3 kJ/mol, ΔE = +75 ± 3 kJ/mol
* C=C(C)C(C)C(=C)C(=O)S, barrier 330 ± 9 kJ/mol, ΔE = +70 ± 3 kJ/mol
* C=C=C(O)SCC(C)C=C, barrier 337 ± 3 kJ/mol, ΔE = +234 ± 3 kJ/mol
* C[C@@H]1C2=C(O)SC[C@@H]1CC2, barrier 398 ± 3 kJ/mol, ΔE = +95 ± 3 kJ/mol